Computed reactant, transition state and product (gas phase, electronic energies; machine-learned potential, ±0.6 kcal/mol)

CCN(CC)CCOCBr → CCN(CCOC)C(C)Br

Reactant (Å):
C -1.0 0.8 -2.2
C -1.2 0.3 -0.8
N -0.4 -0.9 -0.5
C -0.9 -1.8 0.5
C -1.2 -1.1 1.9
C 1.1 -0.8 -0.6
C 1.8 -0.2 0.7
O 1.2 1.0 1.2
C 1.6 2.1 0.4
Br 0.7 3.6 1.0
H -1.7 1.6 -2.3
H -1.3 0.0 -2.9
H -0.0 1.1 -2.4
H -2.2 -0.0 -0.6
H -1.0 1.1 -0.0
H -1.8 -2.3 0.2
H -0.2 -2.6 0.7
H -2.0 -0.4 1.8
H -0.3 -0.7 2.3
H -1.6 -1.9 2.6
H 1.3 -0.1 -1.4
H 1.5 -1.7 -0.8
H 2.8 -0.1 0.5
H 1.6 -0.9 1.5
H 1.3 2.0 -0.7
H 2.7 2.3 0.4

Transition state (Å), 49.9 kcal/mol above it:
C -0.7 0.8 -2.3
C -0.8 0.4 -0.8
N -0.3 -0.8 -0.5
C -0.9 -1.6 0.6
C -0.9 -1.0 2.0
C 1.2 -1.0 -0.7
C 2.0 -0.4 0.4
O 1.4 0.7 1.1
C 1.1 1.7 0.3
Br -1.5 3.1 1.5
H -1.2 1.8 -2.4
H -1.2 0.1 -2.9
H 0.3 0.9 -2.6
H -1.9 0.4 -0.5
H -0.5 1.3 -0.2
H -1.9 -1.7 0.3
H -0.4 -2.6 0.6
H -1.2 0.1 2.0
H 0.1 -0.9 2.4
H -1.5 -1.5 2.7
H 1.4 -0.5 -1.6
H 1.4 -2.1 -0.8
H 3.0 -0.2 0.1
H 2.1 -1.1 1.3
H 1.4 1.8 -0.7
H 0.5 2.5 0.8

Product (Å), at -8.5 kcal/mol:
C -1.4 0.7 -2.2
C -1.5 0.2 -0.8
N -0.6 -0.7 -0.3
C -0.9 -1.6 0.8
C -1.0 -0.9 2.1
C 0.8 -0.7 -0.7
C 1.8 -0.5 0.4
O 1.7 0.7 1.1
C 2.1 1.9 0.4
Br -1.6 2.1 0.3
H -2.2 1.3 -2.5
H -1.3 -0.2 -2.9
H -0.5 1.3 -2.4
H -2.5 -0.1 -0.6
H 1.4 2.1 -0.4
H -1.9 -2.0 0.5
H -0.2 -2.4 0.8
H -1.7 -0.1 2.2
H -0.0 -0.4 2.4
H -1.2 -1.7 2.9
H 1.0 0.1 -1.5
H 1.1 -1.6 -1.2
H 2.8 -0.5 -0.0
H 1.7 -1.3 1.1
H 3.1 1.8 -0.0
H 2.0 2.7 1.1

Changing bonds at start, saddle and product (Å; atoms numbered as listed): C2-H15 1.10, 1.15, 3.45; C9-Br10 1.93, 3.16, 3.66; C2-Br10 4.29, 3.57, 2.16; C9-H15 2.82, 1.65, 1.09


F.[O-]/C(F)=C/CCl → O=C(F)CCF.[Cl-]

Reactant (Å):
C 0.4 0.2 0.2
C 0.0 1.4 -0.4
O 0.7 2.4 -0.8
F -1.3 1.5 -0.7
C -0.6 -0.7 0.7
Cl -1.2 -0.2 2.6
H 0.8 -0.9 -1.3
H 1.4 0.2 0.5
H -0.2 -1.7 1.0
H -1.5 -0.7 0.2
F 1.0 -1.5 -2.0

Transition state (Å), 19.8 kcal/mol above it:
C 0.6 0.2 -0.1
C -0.1 1.5 -0.3
O 0.4 2.6 -0.2
F -1.3 1.4 -0.8
C -0.3 -0.9 0.4
Cl -0.8 0.0 2.2
H 0.9 -0.2 -1.1
H 1.5 0.4 0.5
H 0.2 -1.7 0.9
H -1.3 -1.0 0.0
F 0.1 -2.0 -1.2

Product (Å), at -12.8 kcal/mol:
C 0.5 0.3 0.0
C -0.1 1.4 -0.8
O 0.4 2.2 -1.5
F -1.5 1.3 -0.8
C -0.2 -1.0 -0.1
Cl -0.0 -0.5 3.2
H 1.5 0.2 -0.2
H 0.4 0.6 1.1
H 0.3 -1.7 0.6
H -1.3 -1.0 0.2
F -0.1 -1.5 -1.4

Bond lengths, start to saddle to product (Å; atoms in order): C5-Cl6 1.98, 2.17, 3.31; H7-F11 0.96, 2.06, 2.68; C1-H7 1.82, 1.09, 1.09; C5-F11 3.22, 2.00, 1.41


C#CC/C=C\Br → C=C=C/C=C/Br ([1,3] shift of a group)

Reactant (Å):
C -0.6 0.3 -0.6
C -0.4 0.6 -1.8
C 0.1 -0.7 0.3
C 0.4 -0.1 1.6
C 0.6 0.3 2.7
Br 1.1 -0.1 -2.8
H -1.5 0.8 -0.1
H -0.9 1.3 -2.4
H -0.5 -1.6 0.4
H 1.0 -1.0 -0.2
H 0.8 0.7 3.7

Transition state (Å), 67.2 kcal/mol above it:
C -0.5 0.4 -0.1
C 0.5 1.0 -0.9
C 0.1 -1.2 0.4
C -0.1 -0.6 1.7
C -0.4 0.6 1.4
Br 0.7 0.3 -2.7
H -1.4 0.2 -0.5
H 1.3 1.7 -0.6
H -0.7 -2.0 0.1
H 1.1 -1.4 0.0
H -0.6 1.5 2.0

Product (Å), at -4.7 kcal/mol:
C -0.1 0.7 -0.8
C 0.0 1.9 -1.2
C -0.1 -2.1 1.5
C 0.1 -0.9 1.1
C 0.2 0.3 0.6
Br -0.4 2.4 -3.0
H -0.5 -0.1 -1.4
H 0.4 2.7 -0.6
H -1.0 -2.5 2.0
H 0.8 -2.9 1.4
H 0.6 1.1 1.3

Changing bonds at start, saddle and product (Å; atoms numbered as listed): C1-C3 1.50, 1.79, 3.62; C1-C5 3.50, 1.51, 1.46